Calculated relative energies of isomers, kJ/mol (gas phase, no zero-point energy; best shapes found; machine-learned potential, ±2 kJ/mol)

CPCC(C)/N=C/N  0
CC1CP(C)N1CN  18
CPC/C(C)=N/CN  37